Isomers by computed energy, kcal/mol (gas phase, no zero-point energy; best shapes found; ±0.6 kcal/mol)

isomer,energy
C/N=C/CN,0
CNCC=N,3
CN/C=C/N,4
CNC1CN1,17

isomer,energy
CCC(C)(N)CNS,0
CC(C)(CN)CNS,0
CC(C)(CN)C[NH2+][S-],11

isomer,energy
CCC1(C)CC=C(C)S1,0
CC/C(C)=C/CC(C)=S,18
C/C=C(\C)CCC(C)=S,18
C=C(CC)CCC(C)=S,19
CCC(C)/C=C\C(C)=S,20
C/C=C(\C)C/C=C(/C)S,20

isomer,energy
CS(=O)(=O)/C=C/C=C\C(F)F,0
CS(=O)(=O)/C=C\C=C/C(F)F,3
CS(=O)(=O)[C@@H]1[C@@H]2[C@@H](C(F)F)[C@@H]21,25
CS(=O)(O)=CC1C=C1C(F)F,80

isomer,energy
CC[SiH](O)CNC,0
CC[SiH]([O-])[NH+](C)C,5
CC[Si-](O)C[NH2+]C,48

isomer,energy
C=C/C=C/CC(C)=O,0
C=C[C@@H]1C[C@@H]1C(C)=O,6
CC(=O)C[C@H]1[C@H]2C[C@@H]12,28
C/C(O)=C/[C@H]1[C@H]2C[C@@H]12,34
C=C(O)C[C@H]1[C@H]2C[C@@H]12,39